Computed reactions and their energies (gas phase, electronic energies; reactants and products apart; closed-shell steps only; from a machine-learned potential, ±0.4 kcal/mol)

CC(=O)O.COCC1CC1
  COC(C)=O.OCC1CC1   reaction energy 0.0 kcal/mol
  COC[C@H]1CC[C@@](C)(O)O1   reaction energy -19.1 kcal/mol
  COCC(CCO)C(C)=O   reaction energy -10.7 kcal/mol


CC(=O)O.COCC1CO1
  COCC(CO)OC(C)=O   reaction energy -27.6 kcal/mol
  COCCOCOC(C)=O   reaction energy -19.9 kcal/mol
  CC(=O)COCC1CO1.O   reaction energy 9.6 kcal/mol
  COC[C@H]1O[C@H]1C(C)(O)O   reaction energy 0.5 kcal/mol  (addition)